Computed reactions, easiest found (gas phase, electronic energies; relative to separate molecules; products apart, ions in contact; closed-shell steps only)

reaction, barrier, reaction energy (kcal/mol)
S=C=N[SiH]1COCOC1 >> C[Si]1(N=C=S)COCO1  62.0 ± 0.7  -49.2 ± 0.6
S=C=N[SiH]1COCOC1 >> C[SiH](COC=O)N=C=S  78.8 ± 2.1  -26.7 ± 0.6
S=C=N[SiH]1COCOC1 >> N#CSC[SiH]1COCO1  81.7 ± 0.6  -3.0 ± 0.6
C1O[C@@H]2SC[C@H]12 >> C=CCSC=O  46.8 ± 2.0  -23.4 ± 0.4
C1O[C@@H]2SC[C@H]12 >> [S-]CC1C=[O+]C1  50.1 ± 2.1  48.5 ± 0.5
C1O[C@@H]2SC[C@H]12 >> C1=CSC1.C=O  53.5 ± 0.5  13.7 ± 0.4
C1O[C@@H]2SC[C@H]12 >> C=CCOC=S  56.7 ± 2.0  -11.7 ± 0.4
C1O[C@@H]2SC[C@H]12 >> S=CC1COC1  108.4 ± 0.5  4.1 ± 0.4
CSCC1=COC1 >> C=C(C=O)CSC  29.3 ± 0.5  -27.0 ± 0.5
CSCC1=COC1 >> C=C1COC1.C=S  45.1 ± 0.6  27.1 ± 0.5
CSCC1=COC1 >> C#CCSC.C=O  82.1 ± 0.5  20.0 ± 0.5
C#CCCCC.N#C[C@@H]1N[C@H]1N >> CCCC=C=CC(=N)[C@@H]1N[C@H]1N  35.6 ± 0.9  -15.4 ± 0.8
CC(C)S.OC1=C2NC12Cl >> C[C@@H](S)C[C@H]1NC(Cl)=C1O  15.1 ± 0.7  -70.5 ± 0.7
CCOP(N)OC >> CCO.COP=N  53.2 ± 0.5  34.9 ± 0.5
CCOP(N)OC >> CCOP=N.CO  53.4 ± 0.5  34.8 ± 0.5
CCOP(N)OC >> C=O.CCOPN  66.8 ± 0.5  40.5 ± 0.5
CCOP(N)OC >> C=C.COP(N)O  69.5 ± 0.5  16.9 ± 0.5
C=C1C(O)=CC(F)N1O >> CC1=[N+](O)C(F)C=C1[O-]  44.4 ± 0.6  17.2 ± 0.6
C=C1C(O)=CC(F)N1O >> OCC1=NC(F)C=C1O  55.0 ± 2.1  -32.5 ± 0.6
C=C1C(O)=CC(F)N1O >> Oc1ccn(O)c1CF  61.6 ± 0.6  -2.7 ± 0.6
C[C@@]1(O)SC[C@@H]1S >> CC(=O)C(S)CS  33.7 ± 0.5  -8.7 ± 0.5
C[C@@]1(O)SC[C@@H]1S >> CSC(C)(O)C=S  72.2 ± 0.5  4.9 ± 0.5
CCC1(F)OC=C1N >> CC/C(F)=C(/N)C=O  26.4 ± 0.6  -25.2 ± 0.6
CCC1(F)OC=C1N >> CC/C(F)=C(\N)C=O  32.1 ± 0.6  -22.9 ± 0.6
CCC1(F)OC=C1N >> C#CN.CCC(=O)F  64.0 ± 0.6  3.4 ± 0.6
CCC1(F)OC=C1N >> CCC(F)OC=C=N  95.5 ± 0.6  4.1 ± 0.6
CN1OCC1C#CCl >> C/N=C\C#CCl.C=O  36.9 ± 2.1  -25.0 ± 0.6
CSC(C=S(C)(=O)[O-])[N+](=O)[O-] >> CS/C=C/S(C)(=O)=O.O=N[O-]  5.3 ± 0.8  -12.1 ± 0.8
CO/C(O)=C(/Br)OC >> CO.COC(Br)=C=O  47.0 ± 0.6  29.1 ± 0.6